Isomers by computed energy, kJ/mol (electronic energies, gas phase; best shapes found)

isomer,energy
O[SiH](O)C1=NCCC1(F)Cl,0
O[SiH2]OC1=NCCC1(F)Cl,37 ± 3
OO[SiH2]C1=NCCC1(F)Cl,465 ± 3
OO/[SiH]=C1/NCCC1(F)Cl,585 ± 3

isomer,energy
CC1=C(C=S)CCCC1C,0
C[C@H]1C(C=S)=CCC[C@H]1C,12 ± 3
C/C=C(/C=S)C(C)=C(C)C,74 ± 3
C=C/C(C=S)=C(/C)C(C)C,99 ± 3

isomer,energy
CCSCC(N)=O,0
CCNC(=O)CS,17 ± 2
CCSCC(=N)O,51 ± 2
CCS/C=C(\N)O,81 ± 2
C[C@H]1SC[C@]1(N)O,83 ± 2

isomer,energy
C=C(O)C(=S)ON,0
NOC1(S)CC1=O,145 ± 2
[NH-]OC(=[SH+])CC=O,161 ± 2

isomer,energy
CC(O)/C=C/C(=O)S,0
CC(O)/C=C/C(O)=S,4 ± 2
C[C@H](O)C[C@@H]1SC1=O,31 ± 2
C[C@H](O)C[C@H]1SC1=O,33 ± 2
C/C=C/C=C(\O)SO,90 ± 2
C[C@H]1O[C@@H]1/C=C(/O)S,116 ± 2

isomer,energy
OCCCc1ccc(C(F)(F)F)cc1,0
FC(F)(F)C1=C[C@H]2OCCC[C@@H]2C=C1,90 ± 4
FC(F)(F)C1=CCC2(C=C1)CCCO2,96 ± 4